Lowest calculated barriers found (gas phase, electronic energies; products in contact; ±0.7 kcal/mol)

reaction, barrier, reaction energy (kcal/mol)
C#CCC(Cl)CCC[O-] -> C#C/C=C\CCCO.[Cl-] | 9.0 | -41.4
C#CCC(Cl)CCC[O-] -> C#CC[C-](Cl)CCCO | 11.8 | 10.4
C#CCC(Cl)CCC[O-] -> [CH-]=C1CC(Cl)CCCO1 | 13.2 | 4.1
C#CCC(Cl)CCC[O-] -> C#CC/C=C/CCO.[Cl-] | 23.2 | -36.7
C#CCC(Cl)CCC[O-] -> C#CC/C=C\CCO.[Cl-] | 23.7 | -38.8
C#CCC(Cl)CCC[O-] -> C#CCC1CCCO1.[Cl-] | 43.8 | -41.6
C#CCC(Cl)CCC[O-] -> C#CCC(Cl)C[CH-]CO | 44.9 | 23.2
[O-]CCCC(Cl)c1ccc(F)cc1 -> Fc1ccc(C2CCCO2)cc1.[Cl-] | 7.1 | -38.3
[O-]CCCC(Cl)c1ccc(F)cc1 -> OCCC[C-](Cl)c1ccc(F)cc1 | 11.4 | 4.4
[O-]CCCC(Cl)c1ccc(F)cc1 -> FC1=C[C@@H]2OCCC[C@H](Cl)C2=C[CH-]1 | 19.6 | 10.5
[O-]CCCC(Cl)c1ccc(F)cc1 -> OC[CH-]CC(Cl)c1ccc(F)cc1 | 42.1 | 26.8
[O-]CCCC(Cl)c1ccc(F)cc1 -> O[CH-]CCC(Cl)c1ccc(F)cc1 | 68.2 | 38.9